Easiest reactions found, calculated (gas phase, electronic energies; relative to separate molecules; ±0.8 kcal/mol)

C#C/C=C/OC.FC1=CC(Cl)O1
* CO[C@@H]1C=C=C[C@@H]2[C@@H](Cl)O[C@@]21F, barrier 31.1 kcal/mol; energy change -29.4 kcal/mol
* C=C=C[C@@H](OC)C1=C(F)O[C@@H]1Cl, barrier 48.5 kcal/mol; energy change -20.5 kcal/mol


C/C=N/C(N)=S.N=C1N2CC12O
* C[C@@H](/N=C(/N)S)[C@H]1N2C(=N)[C@]12O, barrier 43.0 kcal/mol; energy change -13.1 kcal/mol